Calculated relative energies of isomers, kcal/mol (electronic energies, gas phase; best shapes found; from a machine-learned potential, ±0.7 kcal/mol)

C/C=N\N=C1\CN=C(C)O1 < C/C=N\Nc1cnc(C)o1 < C[C]NNc1cnc(C)o1 < C/C=N\[NH+]=C=C/N=C(/C)[O-]
0, 1, 43, 46